Computed reactant, transition state and product (gas phase, no zero-point energy; ±0.6 kcal/mol)

C/N=C(/Cl)C1CC1=O → C=C/C(Cl)=N\C.[C-]#[O+] (retro-[2+1] cycloaddition)

Start (Å)
C -1.02 -1.07 -1.42
N 0.42 -0.91 -1.44
C 1.03 -0.51 -0.42
Cl 2.78 -0.44 -0.49
C 0.50 -0.06 0.90
C -0.64 1.01 0.97
C 0.73 1.32 1.37
O 1.52 2.11 1.78
H -1.46 -0.29 -2.05
H -1.26 -2.03 -1.87
H -1.47 -1.02 -0.43
H 0.48 -0.82 1.67
H -1.41 0.88 1.72
H -0.98 1.42 0.02

Saddle point (Å), 25.3 kcal/mol above the start
C -0.87 -0.74 -1.60
N 0.56 -0.76 -1.39
C 0.99 -0.72 -0.19
Cl 2.73 -1.03 0.01
C 0.34 -0.43 1.05
C -0.69 0.64 1.12
C 0.33 1.67 1.02
O 1.29 2.31 0.94
H -1.23 0.28 -1.77
H -1.09 -1.31 -2.50
H -1.43 -1.18 -0.76
H 0.87 -0.63 1.97
H -1.19 0.73 2.09
H -1.41 0.73 0.32

Product (Å), -22.6 kcal/mol from the start
C -0.83 -0.80 -1.43
N 0.58 -0.62 -1.13
C 0.98 -0.57 0.06
Cl 2.71 -0.39 0.31
C 0.26 -0.63 1.35
C -0.87 0.04 1.59
C 0.41 2.57 -0.76
O 1.44 3.01 -0.62
H -1.25 0.17 -1.71
H -0.90 -1.45 -2.30
H -1.41 -1.21 -0.61
H 0.74 -1.21 2.13
H -1.33 -0.02 2.57
H -1.33 0.68 0.85

Bond lengths, start to saddle to product (Å; atoms in order): C5–C7 1.48, 2.10, 3.83; C6–C7 1.46, 1.46, 3.69


C/N=C(\C)C(C)NC → C/C=C(\C)NC.C=N

Start (Å)
C -2.34 -1.79 -0.51
N -1.37 -0.76 -0.84
C -0.36 -0.53 -0.11
C 0.03 -1.22 1.18
C 0.60 0.53 -0.61
C 1.86 -0.11 -1.20
N 0.97 1.44 0.46
C -0.12 2.31 0.85
H -2.34 -2.12 0.53
H -2.17 -2.65 -1.16
H -3.33 -1.41 -0.75
H 0.99 -1.71 1.05
H -0.69 -1.95 1.50
H 0.17 -0.47 1.96
H 0.06 1.05 -1.42
H 1.59 -0.79 -2.00
H 2.51 0.66 -1.61
H 2.41 -0.65 -0.43
H 1.76 2.00 0.16
H -0.92 1.72 1.31
H -0.57 2.86 0.01
H 0.23 3.04 1.59

Saddle point (Å), 56.5 kcal/mol above the start
C -2.51 -0.62 0.05
N -1.34 -0.00 -0.57
C -0.15 -0.62 -0.43
C 0.05 -1.79 0.48
C 0.93 0.16 -0.87
C 2.36 -0.27 -0.74
N 0.86 1.61 0.45
C -0.41 1.97 0.78
H -2.38 -0.86 1.10
H -2.76 -1.53 -0.49
H -3.34 0.07 -0.05
H 0.99 -2.30 0.27
H -0.76 -2.52 0.38
H 0.07 -1.46 1.52
H 0.70 0.79 -1.71
H 2.60 -1.06 -1.45
H 3.02 0.57 -0.93
H 2.57 -0.63 0.27
H 1.22 2.27 -0.24
H -0.74 1.67 1.76
H -1.16 1.07 -0.03
H -0.81 2.92 0.42

Product (Å), 18.2 kcal/mol from the start
C -2.50 -0.33 0.05
N -1.54 -0.22 -1.04
C -0.20 -0.55 -0.79
C -0.01 -1.82 -0.02
C 0.80 0.22 -1.26
C 2.27 -0.06 -1.22
N 0.81 0.92 2.19
C 0.11 1.98 2.09
H -2.21 0.24 0.94
H -2.61 -1.37 0.34
H -3.46 0.02 -0.30
H 1.03 -2.13 -0.01
H -0.61 -2.61 -0.47
H -0.33 -1.70 1.02
H 0.51 1.13 -1.78
H 2.68 -0.11 -2.23
H 2.81 0.74 -0.70
H 2.51 -0.99 -0.72
H 0.94 0.52 1.26
H -0.13 2.54 2.99
H -1.61 0.67 -1.51
H -0.27 2.36 1.14

Bond lengths, start to saddle to product (Å; atoms in order): C5–N7 1.46, 1.96, 3.52; C8–H21 1.10, 1.42, 4.19; N2–H21 3.80, 1.22, 1.01


CC1(C)BNOC1 → BNOCC(=C)C

Start (Å)
C -0.53 -1.01 1.29
C 0.04 -0.18 0.15
C 1.48 -0.62 -0.16
B -0.80 -0.16 -1.20
N -0.79 1.15 -1.62
O -0.05 2.03 -0.78
C -0.01 1.32 0.47
H -0.52 -2.07 1.04
H -1.57 -0.73 1.51
H 0.05 -0.88 2.20
H 1.93 0.03 -0.92
H 1.50 -1.64 -0.54
H 2.09 -0.57 0.74
H -1.33 -1.02 -1.81
H -1.11 1.65 -2.43
H 0.87 1.69 0.99
H -0.91 1.56 1.04

Saddle point (Å), 51.0 kcal/mol above the start
C -0.72 -1.10 1.26
C 0.08 -0.14 0.43
C 1.26 -0.55 -0.23
B -0.21 -0.18 -1.26
N -0.46 1.26 -1.58
O -0.90 1.89 -0.35
C -0.09 1.35 0.68
H -0.63 -2.12 0.89
H -1.78 -0.83 1.24
H -0.39 -1.09 2.30
H 0.88 -0.59 -1.77
H 1.55 -1.60 -0.21
H 2.06 0.15 -0.40
H -0.96 -1.07 -1.48
H 0.35 1.79 -1.88
H 0.89 1.85 0.68
H -0.59 1.55 1.62

Product (Å), 23.0 kcal/mol from the start
C -0.73 -1.08 1.36
C 0.41 -0.23 0.89
C 1.64 -0.71 0.68
B -0.55 -0.02 -2.27
N -0.38 1.18 -1.60
O -0.90 1.43 -0.32
C 0.11 1.22 0.67
H -0.44 -2.12 1.46
H -1.57 -1.02 0.66
H -1.10 -0.73 2.33
H -0.08 -0.06 -3.36
H 1.87 -1.75 0.85
H 2.43 -0.07 0.33
H -1.13 -0.91 -1.75
H 0.07 2.00 -1.96
H 1.01 1.77 0.40
H -0.33 1.66 1.57

Bond lengths, start to saddle to product (Å; atoms in order): C2–B4 1.59, 1.72, 3.31; C3–H11 1.09, 1.59, 4.44; B4–H11 2.75, 1.27, 1.19